Computed reactions, easiest found (gas phase, electronic energies; reactants and products apart; from a machine-learned potential)

reaction, barrier, reaction energy (kcal/mol)
CC(C)CC(C)(C)SS -> CC(C)CC(C)(C)[SH]=S | 42.0 ± 0.6 | 17.9 ± 0.6
CC(C)CC(C)(C)SS -> CC(C)=CC(C)C.SS | 59.6 ± 2.1 | 23.1 ± 0.6
CC(C)CC(C)(C)SS -> CC(C)CSC(C)(C)S | 82.6 ± 0.6 | 4.3 ± 0.6
N#CCN.P -> N=C(P)CN | 52.6 ± 0.3 | -6.5 ± 0.4